Computed reactions and their energies (gas phase, no zero-point energy; products apart; closed-shell steps only; ±3 kJ/mol)

product, reaction energy (kJ/mol)

# CC1CSC=C1CN
CC(C)=C(C=S)CN	+57
C[C@@H]1C[C@]1(C=S)CN	+93
C[C@@H]1CS[C@H]2[C@@H](N)[C@H]21	+41
C=C(C)C(C=S)CN	+84
CC/C=C(\C=S)CN	+65
NC[C@@]12CSC[C@@H]1C2	+32
C=N.CC1C=CSC1	+102

# C=C=C(CC)C(C)(O)Br
Br.C=C=C(CC)C(C)=O	+28
Br.C=C=C(CC)C(=C)O	+79
CC#CCC.CC(=O)Br	+29
C=C.CC#CC(C)(O)Br	+123
C=C(O)Br.CC#CCC	+118

# ClCC1=CCCN=C1Cl
ClCC1=C(Cl)N=CCC1	+7
C=C/C(CCl)=C(/Cl)N=C	+89
ClCC1=C(Cl)NCC=C1	+14
C=C1C=CCN=C1Cl.Cl	+48
ClCC1=C(Cl)N2CC2C1	+89
ClCC1=CCC=[NH+][C-]1Cl	+115
ClC[C@@H]1[C@H]2CC=N[C@@]12Cl	+54